Lowest calculated barriers found (gas phase, no zero-point energy; relative to separate molecules; products apart, ions in contact; closed-shell steps only)

C=[N+](C)[O-].CC(=O)OC(=O)Cc1ccc(Cl)cc1
  C=[N+](C)OC(C)=O.O=C([O-])Cc1ccc(Cl)cc1   barrier 14.9 ± 1.3 kcal/mol, energy change +11.6 ± 1.3 kcal/mol


C#[N+][O-].CC(=O)OC(=O)COC(F)(F)F
  O=C(O)COC(F)(F)F.[C-]#[N+]OC(C)=O   barrier 34.1 ± 1.1 kcal/mol, energy change +7.2 ± 1.1 kcal/mol
  C#N.CC1(OC(=O)COC(F)(F)F)OO1   barrier 60.5 ± 1.1 kcal/mol, energy change +23.5 ± 1.1 kcal/mol
  [CH]N(OCC(=O)OC(C)=O)OC(F)(F)F   barrier 106.8 ± 1.1 kcal/mol, energy change +58.2 ± 1.1 kcal/mol


O=C1CC2(CO)N=C12
  [C-]#[N+]C1(CO)CC1=O   barrier 9.5 ± 0.6 kcal/mol, energy change -29.7 ± 0.6 kcal/mol
  [O-]C1=CC2(CO)[NH+]=C12   barrier 35.1 ± 0.6 kcal/mol, energy change +10.1 ± 0.6 kcal/mol
  O/C=C1/CC(O)=C=N1   barrier 50.5 ± 0.7 kcal/mol, energy change -16.1 ± 2.1 kcal/mol


O/C=C\NS.OC=C=CS
  O=C[C@@H](NS)[C@@H](S)/C=C\O   barrier 18.3 ± 0.7 kcal/mol, energy change -47.1 ± 0.7 kcal/mol
  O/C=C1\[CH-][SH+]C(O)C1NS   barrier 22.1 ± 0.7 kcal/mol, energy change -4.0 ± 0.7 kcal/mol
  O=C/C(=C/S)C(O)CNS   barrier 24.7 ± 0.7 kcal/mol, energy change -49.9 ± 0.7 kcal/mol


FCC(F)(F)F.[SiH4]
  CC(F)(F)F.F[SiH3]   barrier 70.6 ± 0.5 kcal/mol, energy change -57.6 ± 0.5 kcal/mol
  FCC(F)F.F[SiH3]   barrier 78.4 ± 0.6 kcal/mol, energy change -38.1 ± 0.5 kcal/mol
  F.FC(F)(F)C[SiH3]   barrier 88.7 ± 0.5 kcal/mol, energy change -24.0 ± 0.5 kcal/mol


C[C@@H]1O[C@@H](C)C(=S)OP1
  C[C@H](O[C@@H](C)C=S)P=O   barrier 48.9 ± 0.7 kcal/mol, energy change +12.4 ± 0.6 kcal/mol
  C/C=P/OC(=S)C(C)O   barrier 54.5 ± 0.6 kcal/mol, energy change -1.8 ± 0.6 kcal/mol
  C[C@@H]1O[C@@H](C)C(=[SH+])O[P-]1   barrier 55.3 ± 2.1 kcal/mol, energy change +35.8 ± 2.1 kcal/mol
  C/C=C(\S)OPC(C)=O   barrier 56.9 ± 0.6 kcal/mol, energy change +4.9 ± 0.6 kcal/mol
  CC1=C(S)OPC(C)O1   barrier 61.6 ± 0.6 kcal/mol, energy change +1.9 ± 0.6 kcal/mol
  C=CC(=S)OPC(C)O   barrier 69.9 ± 0.6 kcal/mol, energy change +3.2 ± 0.6 kcal/mol


C=C(C)N=C=NC(C)(C)N
  CC(C)(N)/N=C/N=C1CC1   barrier 73.7 ± 2.1 kcal/mol, energy change +29.1 ± 0.7 kcal/mol
  C=C(C)/N=C\N1CC1(C)N   barrier 74.7 ± 2.1 kcal/mol, energy change +22.4 ± 0.7 kcal/mol


CC(=O)OC(=O)CO.F
  CC(=O)F.O=C(O)CO   barrier 14.1 ± 0.6 kcal/mol, energy change -6.6 ± 0.6 kcal/mol
  CC(O)(F)OC(=O)CO   barrier 34.1 ± 0.6 kcal/mol, energy change -6.3 ± 0.6 kcal/mol
  CC(=O)OC(O)(F)CO   barrier 35.3 ± 0.6 kcal/mol, energy change -9.2 ± 0.6 kcal/mol
  CC(=O)O.O=C(F)CO   barrier 35.4 ± 0.6 kcal/mol, energy change -5.1 ± 0.6 kcal/mol